Calculated reactions, lowest barriers found (gas phase, electronic energies; relative to the pair in contact; products in contact; ±2 kJ/mol)

{
  "reactant": "C#C/C=C/O.C=[NH2+]",
  "reactions_kj_mol": [
    {
      "product": "NCC=C=CC=[OH+]",
      "reaction_energy": -40,
      "barrier": 5,
      "type": "addition"
    },
    {
      "product": "C=C=CC=[OH+].C=N",
      "reaction_energy": 24,
      "barrier": 38,
      "type": "hydrogen transfer between molecules"
    },
    {
      "product": "C#CC(C=O)[NH2+]C",
      "reaction_energy": -68,
      "barrier": 179,
      "type": "addition"
    }
  ]
}
{
  "reactant": "CC#[O+].CS(=O)(=O)/C=C/O",
  "reactions_kj_mol": [
    {
      "product": "CC(=O)[O+]=S(C)(=O)/C=C/O",
      "reaction_energy": -19,
      "barrier": 6,
      "type": "addition"
    }
  ]
}
{
  "reactant": "C=CO.[N-]=[N+]=[N-]",
  "reactions_kj_mol": [
    {
      "product": "OC1C[N-]N=N1",
      "reaction_energy": 35,
      "barrier": 174,
      "type": "[3+2] cycloaddition"
    },
    {
      "product": "OC1CN=N[N-]1",
      "reaction_energy": 35,
      "barrier": 174,
      "type": "[3+2] cycloaddition"
    },
    {
      "product": "C=CN=[N+]=[N-].[OH-]",
      "reaction_energy": 199,
      "barrier": 335,
      "type": "substitution at carbon"
    }
  ]
}
{
  "reactant": "O/C=C\\CCl.O=[N+]=O",
  "reactions_kj_mol": [
    {
      "product": "C=CC=[OH+].O=[N+]([O-])Cl",
      "reaction_energy": -43,
      "barrier": 33,
      "type": "halogen transfer"
    },
    {
      "product": "C=C(CCl)O[N+](=O)O",
      "reaction_energy": 55,
      "barrier": 232
    }
  ]
}
{
  "reactant": "O/C=C/CO.O=[N+]=O",
  "reactions_kj_mol": [
    {
      "product": "C=CC=[OH+].O=[N+]([O-])O",
      "reaction_energy": -53,
      "barrier": 32,
      "type": "substitution at oxygen"
    }
  ]
}
{
  "reactant": "C/C=C/O.C=[NH2+]",
  "reactions_kj_mol": [
    {
      "product": "CC(C=[OH+])CN",
      "reaction_energy": -2,
      "barrier": 6,
      "type": "addition"
    },
    {
      "product": "C=CC(O)C[NH3+]",
      "reaction_energy": -103,
      "barrier": 72,
      "type": "addition"
    },
    {
      "product": "C=CC(O)[NH2+]C",
      "reaction_energy": -82,
      "barrier": 73,
      "type": "addition"
    },
    {
      "product": "C[C@H]1[NH2+]C[C@@H]1O",
      "reaction_energy": -81,
      "barrier": 94,
      "type": "[2+2] cycloaddition"
    }
  ]
}